Computed reactions, easiest found (gas phase, no zero-point energy; ±0.3 kcal/mol)

Reactions of C1OCC2=C1CO2

| product | barrier (kcal/mol) | reaction energy (kcal/mol) |
|---|---|---|
| C=C1COCC1=O | 22.8 | -49.7 |
| C=C1COC1C=O | 43.4 | -24.8 |
| C=C1OCC1C=O | 48.3 | -31.9 |